Lowest calculated barriers found (electronic energies, gas phase; products apart; machine-learned potential)

reactant: CC(C)(C)C(O)(C=N)C=S
product: C=C(C)C.N=C/C(O)=C\S
reaction energy: 17 ± 1 kcal/mol
barrier: 36 ± 1 kcal/mol

reactant: CC(C)(C)C(O)(C=N)C=S
product: C=C(C)C.N=C/C(O)=C/S
reaction energy: 18 ± 1 kcal/mol
barrier: 36 ± 1 kcal/mol

reactant: CC(C)(C)C(O)(C=N)C=S
product: C=C(C)C.N/C=C(/O)C=S
reaction energy: 15 ± 1 kcal/mol
barrier: 42 ± 1 kcal/mol

reactant: CC(C)(C)C(O)(C=N)C=S
product: CC(C)C.N=C=C(O)C=S
reaction energy: 26 ± 1 kcal/mol
barrier: 67 ± 2 kcal/mol

reactant: CC(C)(C)C(O)(C=N)C=S
product: C=N.CC(C)(C)C(=O)C=S
reaction energy: 22 ± 1 kcal/mol
barrier: 103 ± 1 kcal/mol